Isomers by computed energy, kJ/mol (gas phase, electronic energies; best shapes found)

isomer,energy
O=C/C=C/C(=O)C=O,0
C=C(C=O)C(=O)C=O,4 ± 1
O=CC=C=C(O)C=O,81 ± 1
O=CC(=O)C1=CC1O,168 ± 1

isomer,energy
C[C@@H]1CC[C@](C)(S)S[C@@H]1O,0
C[C@@]1(CO)CC[C@](C)(S)S1,9 ± 3
CC(C=O)CCC(C)(S)S,59 ± 3
C/C(=C/O)CCC(C)(S)S,83 ± 3

isomer,energy
C=C(CC)C(O)=C1CC1,0
C/C=C(/C)C(O)=C1CC1,2 ± 2
CCC1(C)C(=O)C12CC2,36 ± 2
CCC1(C)OC1=C1CC1,86 ± 2

isomer,energy
CN(C(=O)F)C1(N)C=N1,0
C/N=C(\F)OC1N=C1N,56 ± 3
[CH]/N=C(\N)N(C)C(=O)F,65 ± 3
CN1[C@@](O)(F)N[C@]12C=N2,115 ± 3